Isomers, calculated energies in eV (gas phase, no zero-point energy; best shapes found; ±0.03 eV)

| isomer | energy |
|---|---|
| CBNCCCC(C)=O | 0.00 |
| C[BH-]1OC(C)CC2C[NH+]12 | 0.73 |
| C[BH2-]/[NH+]=C(/C)CC(C)=O | 1.16 |
| C[BH2-][NH+]1CC1CC(C)=O | 2.04 |

| isomer | energy |
|---|---|
| COC1C=C(C)OCN1 | 0.00 |
| C/C=C1/OCNC1OC | 0.36 |
| CC#CC(NCO)OC | 1.32 |

| isomer | energy |
|---|---|
| N#C/C(O)=C/C(=O)C(=O)O | 0.00 |
| N#CC(=O)CC(=O)C(=O)O | 0.24 |
| N#CC1(O)CC(=O)C(=O)O1 | 0.25 |
| N#CC(=O)/C=C(/O)C(=O)O | 0.36 |

| isomer | energy |
|---|---|
| CCCC1OP1F | 0.00 |
| CCCC(=O)PF | 0.35 |
| CCC/C(O)=P\F | 0.58 |
| CC/C=C(\O)PF | 0.65 |
| CC/C=C(/O)PF | 0.74 |